Computed reactions, easiest found (gas phase, no zero-point energy; reactants and products apart; ±0.7 kcal/mol)

# CP(C)CC(=O)Cl.O=CO
→ CP(C)CC(O)(Cl)OC=O: Ea = 20 kcal/mol, ΔE = 1 kcal/mol
→ CP(C)CC(=O)OC=O.Cl: Ea = 31 kcal/mol, ΔE = 3 kcal/mol
→ CP(C)/C=C(\Cl)OC(O)O: Ea = 45 kcal/mol, ΔE = 22 kcal/mol
→ CP(C)CC(=O)C(=O)O.Cl: Ea = 57 kcal/mol, ΔE = 2 kcal/mol
# C#[N+][O-].CC(=O)OCC(=O)Cl
→ CC(=O)OCC(=O)O/N=C\Cl: Ea = 28 kcal/mol, ΔE = -30 kcal/mol
→ C=C=O.O=C(Cl)CO/C=N\O: Ea = 52 kcal/mol, ΔE = 15 kcal/mol
# C#[N+][O-].NC(=O)CC(=O)Cl
→ N=C(CC(=O)Cl)O/C=N\O: Ea = 14 kcal/mol, ΔE = -13 kcal/mol
→ NC(=O)CC1(Cl)OC=NO1: Ea = 19 kcal/mol, ΔE = -32 kcal/mol
# C#[N+][O-].O=C(O)CCC(=O)Cl
→ O=C(Cl)CCC(=O)O/C=N\O: Ea = 11 kcal/mol, ΔE = -23 kcal/mol
→ C#N.O=C(O)CCC(=O)OCl: Ea = 58 kcal/mol, ΔE = -15 kcal/mol